Calculated barriers (gas phase, electronic energies; relative to separate molecules; closed-shell steps only; machine-learned potential)

Start: C=C/C=C/OC.O=C(O)CCl

| product | barrier (kJ/mol) | kind |
|---|---|---|
| CO[C@H]1C=CC[C@](O)(CCl)O1 | 118 ± 3 | [4+2] cycloaddition |

* * *

Start: CC12CC1=C2N=C=S

| product | barrier (kJ/mol) | kind |
|---|---|---|
| C=C1C(C)=C1N=C=S | 160 ± 3 | ring opening |
| C=C1CC=C1N=C=S | 191 ± 2 |  |
| C[C@]12C=C1[C@@]21N=C1S | 273 ± 2 |  |

* * *

Start: CSC1=C(C)N1.O=C(S)C1CN1

| product | barrier (kJ/mol) | kind |
|---|---|---|
| CSC1=NC1C.O=C(S)C1CN1 | 20 ± 4 |  |

* * *

Start: CCCC(C)NCCN

| product | barrier (kJ/mol) | kind |
|---|---|---|
| C=CNC(C)CCC.N | 322 ± 3 | loss of ammonia |
| C=N.CCCC(C)NC | 326 ± 9 |  |
| C.CCC/C=N/CCN | 358 ± 9 | loss of methane |
| C=C.CC(C)NCCN | 399 ± 9 | loss of ethylene |
| C/C=N/CCN.CCC | 438 ± 3 |  |